Easiest reactions found, calculated (gas phase, electronic energies; products apart; closed-shell steps only; ±0.6 kcal/mol)

CC(C)C(=CN)C(C)C
1. CC(C)C(C=N)C(C)C; activation energy 69.3 kcal/mol; reaction energy -1.6 kcal/mol
2. C.C/C=C(\C=N)C(C)C; activation energy 70.4 kcal/mol; reaction energy 13.9 kcal/mol